Calculated relative energies of isomers, kcal/mol (gas phase, electronic energies; best shapes found; from a machine-learned potential, ±0.5 kcal/mol)

| isomer | energy |
|---|---|
| O=C1NCC=C1Cl | 0.0 |
| Oc1[nH]ccc1Cl | 7.6 |
| OC1=NCC=C1Cl | 10.5 |
| O=C=NC/C=C/Cl | 14.9 |
| [O-]C1=C(Cl)CC=[NH+]1 | 36.2 |
| [O-]C1=C(Cl)C=C[NH2+]1 | 38.8 |

| isomer | energy |
|---|---|
| C#CN1CSCC1=C | 0.0 |
| C#CN(C=S)C(=C)C | 3.9 |
| [C-]1=CCC2=[N+]1CSC2 | 9.6 |
| C#CCSCN=C=C | 16.9 |
| C=[C-][N+]1=CSCC1=C | 24.9 |

| isomer | energy |
|---|---|
| F/C=C(\Br)C1=NC1 | 0.0 |
| C=N[C]/C(Br)=C/F | 7.6 |
| C=NC1(F)C=C1Br | 10.1 |
| C=N[C]/C(Br)=C\F | 10.5 |
| FC/N=C1C=C\1Br | 11.2 |
| C=NC1=C(Br)C1F | 12.3 |
| C/N=C1C(F)=C\1Br | 21.4 |

| isomer | energy |
|---|---|
| C/C=C(\C)CC(=O)C(C)C | 0.0 |
| C/C=C(\C)CC(=O)CCC | 0.9 |
| C/C=C(\C)C[C@@]1(O)C[C@@H]1C | 20.8 |